Computed reactions, easiest found (electronic energies, gas phase; reactants and products apart; closed-shell steps only)

reaction, barrier, reaction energy (kcal/mol)
CC(S)C=C=C=O -> C[C@H]1S[C@H]1C=C=O | 24.9 ± 2.1 | -15.6 ± 0.5
CC(S)C=C=C=O -> CC1C=CS1.[C-]#[O+] | 46.2 ± 0.5 | -11.8 ± 0.5
CC(S)C=C=C=O -> C#CC=O.CC=S | 48.8 ± 0.5 | 28.5 ± 0.5
CC(S)C=C=C=O -> C#CC=O.C=CS | 61.2 ± 0.5 | 31.2 ± 0.5
CC(S)C=C=C=O -> CC1C=CC(=O)S1 | 62.9 ± 0.5 | -47.5 ± 0.5
COCC(=N)O.CS/N=C1\SNN1Cl -> COCC(=O)NC1(NSC)SNN1Cl | 14.6 ± 1.0 | -17.3 ± 1.0
CCC1=CN(C)OC1OC -> CCC(/C=N\C)C(=O)OC | 48.0 ± 2.1 | -47.2 ± 0.7
CCC1=CN(C)OC1OC -> CCC(C=O)(/C=N\C)OC | 57.4 ± 0.7 | -19.7 ± 0.7
CCC1=CN(C)OC1OC -> C=N/C=C(/CC)C(O)OC | 58.2 ± 0.7 | -25.4 ± 0.7
CC1=C(C(C)N)C=CC1 -> C[C@H](N)C1=CC=C[C@H]1C | 30.1 ± 0.6 | 2.8 ± 0.6
CC1=C(C(C)N)C=CC1 -> CC1=CCC=C1C(C)N | 30.9 ± 0.6 | -0.5 ± 0.6
CC1=C(C(C)N)C=CC1 -> C[C@H]1C=CC=C1[C@H](C)N | 31.5 ± 0.6 | 1.7 ± 0.6
CC1=C(C(C)N)C=CC1 -> C.C=C1CC=C/C1=C\N | 73.5 ± 0.6 | 17.6 ± 0.6
C#COC(=C)C.NC1C/C1=C/Cl -> C=C(C)O/C=C/[C@H](Cl)C1=C[C@@H]1N | 39.9 ± 0.9 | -34.9 ± 0.8
C#COC(=C)C.NC1C/C1=C/Cl -> C#CO[C@H](C)CN[C@H]1C/C1=C/Cl | 57.4 ± 0.8 | -15.3 ± 0.8
CC(P)P(C)O.CO[SiH3] -> CO[SiH2]OP(C)C(C)P.[H][H] | 39.0 ± 0.6 | -25.5 ± 0.6
CC(P)P(C)O.CO[SiH3] -> CO[SiH2]O.CPC(C)P | 48.1 ± 0.6 | -22.7 ± 0.6
CC(P)P(C)O.CO[SiH3] -> CO[SiH2]CP(O)C(C)P.[H][H] | 69.7 ± 0.6 | 3.1 ± 0.6
C=NNPNC.O=C(O)C1BC1 -> CNPNNCOC(=O)C1BC1 | 32.6 ± 0.8 | -8.4 ± 0.8
C=NNPNC.O=C(O)C1BC1 -> CNP/N=N/CC1(O)[OH+][BH-]2CC21 | 39.2 ± 0.9 | 4.5 ± 0.9
C=C(/C=C\Cl)C(O)CO -> C=O.CC(/C=C\Cl)=C\O | 47.0 ± 0.6 | 16.6 ± 0.6
C=C(/C=C\Cl)C(O)CO -> OC[C@H](O)C1=C[C@H](Cl)C1 | 52.2 ± 0.6 | 6.0 ± 0.6
C=C(/C=C\Cl)C(O)CO -> C=C=CCCl.O=CCO | 62.1 ± 0.6 | 28.0 ± 0.6
C=C(/C=C\Cl)C(O)CO -> C=C(O)C(=C)/C=C\Cl.O | 77.6 ± 0.7 | 7.2 ± 0.6
C=C(/C=C\Cl)C(O)CO -> C=C1[C@H](O)CO[C@H]1CCl | 79.3 ± 0.7 | -6.4 ± 0.7
C=C(/C=C\Cl)C(O)CO -> C=C(C=O)/C=C\Cl.CO | 94.5 ± 0.6 | 15.1 ± 0.6
NC1=[NH+][CH-]OC1 -> N=COC[C]N | 8.1 ± 0.4 | -6.3 ± 0.4
NC1=[NH+][CH-]OC1 -> NC1=COCN1 | 26.9 ± 0.4 | -38.4 ± 0.4
NC1=[NH+][CH-]OC1 -> NC1=NCOC1 | 29.0 ± 0.4 | -55.4 ± 0.4
B/C(Cl)=C\C1CN(C)C1 -> B/C(Cl)=C\C=C.C=NC | 62.5 ± 2.1 | 10.1 ± 0.6
B/C(Cl)=C\C1CN(C)C1 -> BC#CC1CN(C)C1.Cl | 66.4 ± 0.6 | 21.4 ± 0.6
FC#C[C@H]1C[C@H](F)O1 -> C=CC#CF.O=CF | 52.4 ± 0.6 | -2.9 ± 0.6
FC#C[C@H]1C[C@H](F)O1 -> FC1=C=CCC(F)O1 | 52.6 ± 0.6 | -14.4 ± 0.6
FC#C[C@H]1C[C@H](F)O1 -> F.FC#CC1C=CO1 | 61.3 ± 0.6 | 27.3 ± 0.6
FC#C[C@H]1C[C@H](F)O1 -> F[C]C1=CCC(F)O1 | 64.3 ± 2.1 | 0.9 ± 0.6
FC#C[C@H]1C[C@H](F)O1 -> C=CF.O=CC#CF | 69.4 ± 0.6 | 16.4 ± 0.6
CN/N=C\C1CN1 -> C=[NH+][CH-]/C=N\NC | 37.8 ± 2.1 | 9.5 ± 0.5
CN/N=C\C1CN1 -> C/N=N/C=C/CN | 43.0 ± 0.5 | -12.1 ± 0.5
CN/N=C\C1CN1 -> C/N=N/C=C/NC | 55.7 ± 0.5 | -15.0 ± 0.5
CN/N=C\C1CN1 -> C=NC/C=N\NC | 67.6 ± 0.5 | -8.9 ± 0.5